Calculated reactions, lowest barriers found (gas phase, no zero-point energy; products apart; machine-learned potential)

# NC[C@@H]1CN[C@@H]1F

| product | reaction energy (kJ/mol) | barrier (kJ/mol) | kind |
|---|---|---|---|
| F.NCC1C=NC1 | 69 ± 2 | 183 ± 2 | loss of hydrogen fluoride |

# C=C1C(=S)CCC1Cl

| product | reaction energy (kJ/mol) | barrier (kJ/mol) | kind |
|---|---|---|---|
| ClC1CCC2=C1CS2 | 56 ± 2 | 161 ± 2 | ring closure (ring of 4) |
| C=C1C=CCC1=S.Cl | 58 ± 2 | 228 ± 2 | loss of hydrogen chloride |
| C=C1C(S)=CCC1Cl | 8 ± 2 | 259 ± 3 | [1,3] hydrogen shift |
| C=CC(Cl)C(C)=C=S | 103 ± 2 | 392 ± 9 |  |